Easiest reactions found, calculated (gas phase, electronic energies; reactants and products apart; closed-shell steps only)

CC(=O)C1NOC(=O)N1

| product | barrier (kJ/mol) | reaction energy (kJ/mol) |
|---|---|---|
| CC(=O)OC(=O)NC=N | 223 ± 3 | -151 ± 3 |
| CC(=O)C1N=C(O)ON1 | 253 ± 3 | 53 ± 3 |
| CC(=O)C1[N-]OC(=O)[NH2+]1 | 276 ± 3 | 205 ± 3 |
| C/C(O)=C1/NOC(=O)N1 | 281 ± 3 | 40 ± 3 |
| C=C(O)C1NOC(=O)N1 | 306 ± 3 | 44 ± 3 |
| CC(=O)C(N=C=O)NO | 340 ± 3 | 49 ± 3 |

---

CC1=NC=C(O)C1

| product | barrier (kJ/mol) | reaction energy (kJ/mol) |
|---|---|---|
| CC1C=C(O)C=N1 | 133 ± 2 | 1 ± 2 |
| CC1=CC(O)C=N1 | 154 ± 2 | 29 ± 2 |
| CC1=NCC(=O)C1 | 279 ± 2 | -45 ± 2 |
| C=C1CC(O)C=N1 | 311 ± 2 | 26 ± 2 |
| C=C1CC(O)=CN1 | 313 ± 2 | 44 ± 2 |
| CC(C)=NC=C=O | 367 ± 2 | 59 ± 2 |
| CC1CC(=O)C=N1 | 374 ± 2 | -33 ± 2 |

---

C/C=N\C=C=C(C)CC

| product | barrier (kJ/mol) | reaction energy (kJ/mol) |
|---|---|---|
| CC/C(C)=C1\C=NC1C | 150 ± 3 | -42 ± 3 |
| C\C=N/C=C/C(C)=C/C | 279 ± 3 | -72 ± 3 |
| C=C(/C=C/N=C\C)CC | 295 ± 3 | -64 ± 3 |
| CCC#C/C=N\C(C)C | 312 ± 3 | -11 ± 3 |

---

C/N=C(\O)F.C=C(O)/N=C\Cl

| product | barrier (kJ/mol) | reaction energy (kJ/mol) |
|---|---|---|
| CNC(O)(F)CC(=O)/N=C\Cl | 67 ± 3 | -153 ± 3 |
| C=C(O)/N=C\O/C(F)=N\C.Cl | 126 ± 3 | 14 ± 3 |

---

N#Cc1ccc(CC(N)=S)cc1

| product | barrier (kJ/mol) | reaction energy (kJ/mol) |
|---|---|---|
| N#Cc1ccc(/C=C(/N)S)cc1 | 239 ± 4 | 58 ± 4 |
| N#CC1=C[C@@H]2[C@H](C=C1)[C@H]2C(N)=S | 313 ± 9 | 131 ± 4 |

---

COCC(=O)CCCl

| product | barrier (kJ/mol) | reaction energy (kJ/mol) |
|---|---|---|
| C=CC(=O)COC.Cl | 249 ± 2 | 77 ± 2 |
| C=C(O)CCCl.C=O | 258 ± 2 | 72 ± 2 |
| COC/C(O)=C/CCl | 290 ± 2 | 30 ± 2 |
| CO/C=C(/O)CCCl | 291 ± 2 | 43 ± 2 |
| C.O=CC(=O)CCCl | 366 ± 9 | 9 ± 2 |